Loss of acetylene, calculated barrier and reaction energy (gas phase, no zero-point energy; products apart; closed-shell steps only; ±0.5 kcal/mol)

(barrier, reaction energy; kcal/mol)
C#CC(O)CCOC>>C#C.COCCC=O  83  18
C=CC/C(=C\F)C(C)=O>>C#C.C=C(CF)C(C)=O  73  42
C=CC(O)(C=C=O)CC>>C#C.CC/C(O)=C/C=O  78  21
C=COC(OC)C(C)(C)Br>>C#C.COC(O)C(C)(C)Br  84  29
C=CC(C#N)CBr>>C#C.N=C=CCBr  83  63
C#C[C@@H](O)[C@H]1C[C@H]1C>>C#C.C[C@@H]1C[C@@H]1C=O  71  12
C=CN=C=C(Cl)C(N)=O>>C#C.N#CC(Cl)C(N)=O  55  17